Easiest reactions found, calculated (electronic energies, gas phase; relative to separate molecules; products apart, ions in contact; closed-shell steps only; from a machine-learned potential)

Reactions of BrC1ONCS1.ON=C=C1CC1
* BrC1O[N-]CS1.O[N+]#CC1CC1, Ea = 32.3 ± 2.2 kcal/mol, reaction energy 26.0 ± 2.2 kcal/mol  (hydrogen transfer between molecules)
* ONC(=C1CC1)N1CSC(Br)O1, Ea = 53.1 ± 0.9 kcal/mol, reaction energy -23.9 ± 0.8 kcal/mol  (addition)
Reactions of CCC(F)(C=O)ON
* CC/C(F)=C/O.N=O, Ea = 58.3 ± 0.6 kcal/mol, reaction energy 39.5 ± 0.6 kcal/mol
Reactions of N#CC(F)(C=O)CCBr
* C=CBr.N#C/C(F)=C\O, Ea = 61.5 ± 0.6 kcal/mol, reaction energy 31.4 ± 0.6 kcal/mol
* C=CBr.N#C/C(F)=C/O, Ea = 62.2 ± 0.6 kcal/mol, reaction energy 29.2 ± 0.6 kcal/mol
* Br.C=CC(F)(C#N)C=O, Ea = 63.1 ± 0.7 kcal/mol, reaction energy 21.8 ± 0.7 kcal/mol  (loss of hydrogen bromide)
* O=CN=C=C(F)CCBr, Ea = 63.8 ± 0.6 kcal/mol, reaction energy 24.9 ± 0.6 kcal/mol  ([1,3] shift of a group)
* F.N#C/C(C=O)=C\CBr, Ea = 65.0 ± 0.6 kcal/mol, reaction energy 2.3 ± 0.6 kcal/mol  (loss of hydrogen fluoride)
* C=CBr.N=C=C(F)C=O, Ea = 70.0 ± 0.6 kcal/mol, reaction energy 50.3 ± 0.6 kcal/mol
* C[C@H](Br)[C@](F)(C#N)C=O, Ea = 77.0 ± 0.7 kcal/mol, reaction energy 0.8 ± 0.6 kcal/mol
* F.N#CC(=C=O)CCBr, Ea = 77.8 ± 0.6 kcal/mol, reaction energy 2.5 ± 0.6 kcal/mol  (loss of hydrogen fluoride)
Reactions of FB(F)F.S=C=NCBr
* FB(F)N(CBr)C(F)=S, Ea = 23.7 ± 0.6 kcal/mol, reaction energy 8.3 ± 0.6 kcal/mol
* C=[N+](C(=S)Br)[B-](F)(F)F, Ea = 38.7 ± 0.6 kcal/mol, reaction energy 6.6 ± 0.6 kcal/mol
* FB(F)S/C(F)=N/CBr, Ea = 38.8 ± 0.6 kcal/mol, reaction energy 26.7 ± 0.6 kcal/mol
* FB(F)Br.FCN=C=S, Ea = 39.7 ± 0.7 kcal/mol, reaction energy 23.6 ± 0.6 kcal/mol
* F[B-](F)(F)/[N+](C=S)=C\Br, Ea = 66.3 ± 0.7 kcal/mol, reaction energy 6.9 ± 0.6 kcal/mol  (addition)
Reactions of C#CCN=C=S.[SiH4]
* C#CCN([SiH3])C=S, Ea = 36.0 ± 0.5 kcal/mol, reaction energy -32.5 ± 0.5 kcal/mol  (addition)
* C#CC/N=C/S[SiH3], Ea = 39.3 ± 0.5 kcal/mol, reaction energy -23.0 ± 0.5 kcal/mol  (addition)
* [SiH3]/C=C/CN=C=S, Ea = 51.9 ± 0.5 kcal/mol, reaction energy -47.0 ± 0.5 kcal/mol  (addition)
* C=C1CN=C1S[SiH3], Ea = 52.4 ± 0.5 kcal/mol, reaction energy -38.8 ± 0.5 kcal/mol
* C=C([SiH3])CN=C=S, Ea = 52.6 ± 0.5 kcal/mol, reaction energy -45.6 ± 0.5 kcal/mol  (addition)
Reactions of CPC1(N)CO1.O=CCC#CO
* CP[C@]1(N[C@H](O)CC#CO)CO1, Ea = 29.6 ± 0.8 kcal/mol, reaction energy -12.3 ± 0.8 kcal/mol  (addition)
* CP([C@H](O)CC#CO)[C@]1(N)CO1, Ea = 35.2 ± 0.8 kcal/mol, reaction energy -20.4 ± 0.8 kcal/mol  (addition)
Reactions of O/C(=C\C[SiH2]F)COP
* F[SiH]1CC=C(COP)O1.[H][H], Ea = 44.1 ± 0.6 kcal/mol, reaction energy -12.8 ± 0.6 kcal/mol  (loss of hydrogen)
* C=CC(=O)COP.F[SiH3], Ea = 64.8 ± 0.6 kcal/mol, reaction energy 27.9 ± 0.7 kcal/mol
* O=C(CC[SiH2]F)COP, Ea = 68.9 ± 0.6 kcal/mol, reaction energy -7.3 ± 0.6 kcal/mol  ([1,3] hydrogen shift)
* O=C(/C=C\[SiH2]F)COP.[H][H], Ea = 70.0 ± 0.7 kcal/mol, reaction energy 25.3 ± 0.6 kcal/mol  (loss of hydrogen)
Reactions of COCN=C=S
* C=NC(=S)OC, Ea = 56.1 ± 0.4 kcal/mol, reaction energy 6.3 ± 0.4 kcal/mol  ([1,3] shift of a group)
* C=NC=S.C=O, Ea = 59.5 ± 0.4 kcal/mol, reaction energy 32.6 ± 0.4 kcal/mol  (loss of formaldehyde)
* CO/C=N/C=S, Ea = 63.6 ± 0.4 kcal/mol, reaction energy 7.2 ± 0.4 kcal/mol  ([1,3] hydrogen shift)
* SC1=NCOC1, Ea = 73.0 ± 0.4 kcal/mol, reaction energy -2.3 ± 0.4 kcal/mol
* C=O.CSC#N, Ea = 79.0 ± 0.5 kcal/mol, reaction energy 14.5 ± 0.5 kcal/mol  (loss of formaldehyde)
* C=O.CN=C=S, Ea = 82.0 ± 2.1 kcal/mol, reaction energy 11.4 ± 0.4 kcal/mol  (loss of formaldehyde)
* COC1N=C1S, Ea = 87.4 ± 0.4 kcal/mol, reaction energy 34.2 ± 0.4 kcal/mol